Calculated reaction energies (gas phase, electronic energies; closed-shell steps only; ±0.7 kcal/mol)

reaction, reaction energy (kcal/mol)
O=C(/C=C/Cl)CC1CNC1 >> O=C1C[C@@H]2CN[C@@H](Cl)[C@H]1C2  -46.8
O=C(/C=C/Cl)CC1CNC1 >> OC(=C\C1CNC1)/C=C/Cl  8.9
O=C(/C=C/Cl)CC1CNC1 >> CNC/C=C\C(=O)/C=C/Cl  -2.2
O=C(/C=C/Cl)CC1CNC1 >> O=C1CC2CN(C2)C(Cl)C1  -12.2